Easiest reactions found, calculated (gas phase, no zero-point energy)

Start: F[C@@H]1N=N[C@H]2C[C@@]12Cl
1. C=C(Cl)/C=N\N=C\F; activation energy 1.91 ± 0.02 eV; reaction energy -0.06 ± 0.02 eV
2. F[C@@H]1N2N=CC[C@@]12Cl; activation energy 2.08 ± 0.09 eV; reaction energy +0.05 ± 0.02 eV  ([1,3] shift of a group)
3. FC1=NN=CCC1Cl; activation energy 2.21 ± 0.03 eV; reaction energy -0.77 ± 0.02 eV
4. FC1=C(Cl)CC=NN1; activation energy 2.25 ± 0.02 eV; reaction energy -0.77 ± 0.02 eV
5. F[C@@H]1N2C[C@]1(Cl)C=N2; activation energy 2.30 ± 0.09 eV; reaction energy +0.73 ± 0.02 eV  ([1,3] shift of a group)
6. CC1(Cl)C=NN=C1F; activation energy 2.71 ± 0.02 eV; reaction energy -0.72 ± 0.02 eV
7. FC1NN=CC=C1Cl; activation energy 2.73 ± 0.03 eV; reaction energy -1.16 ± 0.02 eV